Easiest reactions found, calculated (gas phase, no zero-point energy; relative to separate molecules; ±2 kJ/mol)

Start: Cl.Sc1ccco1

| product | barrier (kJ/mol) | reaction energy (kJ/mol) | kind |
|---|---|---|---|
| SC1(Cl)C=CCO1 | 104 | 5 | addition |
| S[C@H]1C=C[C@H](Cl)O1 | 129 | -4 | addition |
| SC1(Cl)CC=CO1 | 138 | 3 | addition |
| S[C@H]1OC=C[C@@H]1Cl | 150 | -2 | addition |
| SC1=CCC(Cl)O1 | 160 | -13 | addition |